Computed reactions, easiest found (gas phase, no zero-point energy; reactants and products apart; closed-shell steps only)

reaction, barrier, reaction energy (eV)
CN1CCC1C=C=O >> CN1CCC=CC1=O  1.34 ± 0.02  -1.94 ± 0.02
CN1CCC1C=C=O >> C=NCC/C=C\C=O  2.00 ± 0.03  -0.36 ± 0.02
CN1CCC1C=C=O >> C/N=C/C/C=C\C=O  2.01 ± 0.02  -0.49 ± 0.02
CN1CCC1C=C=O >> CNCCC=C=C=O  2.19 ± 0.02  0.45 ± 0.02
CN1CCC1C=C=O >> C=NCC/C=C/C=O  2.62 ± 0.03  -0.48 ± 0.02
CN1CCC1C=C=O >> CN1C=CC(=O)CC1  2.68 ± 0.03  -1.58 ± 0.02
CN1CCC1C=C=O >> C#CO.CN1C=CC1  2.81 ± 0.02  2.79 ± 0.02
CN1CCC1C=C=O >> O=C1CC2CCN2C1  2.85 ± 0.02  -0.80 ± 0.02
C/N=C/SSC(=C=O)N(C)N >> C/N=C/SC(=O)C(=S)N(C)N  1.72 ± 0.09  -0.95 ± 0.03
C/N=C/SSC(=C=O)N(C)N >> CN(N)C(=S)C=O.CN=C=S  1.82 ± 0.03  -0.54 ± 0.03
C/N=C/SSC(=C=O)N(C)N >> C/N=C/SSC#CO.CN=N  2.27 ± 0.03  2.00 ± 0.03
C/N=C/SSC(=C=O)N(C)N >> C/N=C/SS/C(=N\N)C(C)=O  2.75 ± 0.03  -1.26 ± 0.03
C/N=C/SSC(=C=O)N(C)N >> C/N=C/SSC1=C(O)NN1C  3.01 ± 0.03  0.52 ± 0.03
CNSC(NCN)OC >> CNS.CO/C=N/CN  1.90 ± 0.03  0.48 ± 0.03
CNSC(NCN)OC >> C=NC(OC)SNC.N  2.29 ± 0.03  0.56 ± 0.03
CNSC(NCN)OC >> C=N.CNSC(N)OC  2.70 ± 0.03  0.74 ± 0.03
CC[C@@H]1C[C@H](S)C1=C=O >> CCC(C=C=O)CC=S  1.83 ± 0.03  -0.22 ± 0.03
CC[C@@H]1C[C@H](S)C1=C=O >> CCC(C)C(=C=O)C=S  3.02 ± 0.03  -0.68 ± 0.03
C=CCC1(O)CCC(=O)O1 >> C=CC.O=C1CCC(=O)O1  1.98 ± 0.02  0.39 ± 0.02
C=CCC1(O)CCC(=O)O1 >> C=CCC(=O)CCC(=O)O  2.07 ± 0.02  0.12 ± 0.02
C=CCC1(O)CCC(=O)O1 >> C=CC.O=C1CC=C(O)O1  3.00 ± 0.02  1.32 ± 0.02
C=CCC1(O)CCC(=O)O1 >> C=CCC1=CCC(=O)O1.O  3.22 ± 0.02  0.96 ± 0.02
C=C(Br)C#CC(C=O)N=S >> C=C(Br)C#C/C(C=O)=N/S  1.67 ± 0.09  -0.91 ± 0.09
C=C(Br)C#CC(C=O)N=S >> C=C(Br)C#C/C(=C/O)N=S  2.31 ± 0.09  -0.60 ± 0.09
C=C(Br)C#CC(C=O)N=S >> S=N[C@@H]1C2=C=C(Br)CO[C@@H]21  2.43 ± 0.09  1.69 ± 0.09
CC1(O)C=NO1.CNC1=CSC1 >> CC1(O)C=NO1.CN=C1CSC1  0.91 ± 0.04  -0.26 ± 0.04
CC1(O)C=NO1.CNC1=CSC1 >> CNC1=CS[C@@H]1N1C[C@](C)(O)O1  1.56 ± 0.04  -0.98 ± 0.04
CC(C)(CO)[SiH](S)Br >> C=C(C)C.O[SiH](S)Br  1.64 ± 0.02  -0.63 ± 0.02
CC(C)(CO)[SiH](S)Br >> CC(C)CO.S=[SiH]Br  2.45 ± 0.02  1.15 ± 0.02
CC(C)(CO)[SiH](S)Br >> CC(C)CO[SiH](S)Br  3.23 ± 0.02  -1.16 ± 0.02
CC(C)(CO)[SiH](S)Br >> CC(C)(O)C[SiH](S)Br  3.81 ± 0.02  -0.27 ± 0.02
CC(C)(CO)[SiH](S)Br >> C=O.CC(C)[SiH](S)Br  3.90 ± 0.02  0.87 ± 0.02
C=C=C1OCC/C1=N\C >> C=CC1=C(N=C)CCO1  3.03 ± 0.03  -0.70 ± 0.03
C=C=C1OCC/C1=N\C >> C=C=C(O)/C(C=C)=N/C  3.52 ± 0.03  0.13 ± 0.03
S=C1N2COC12Br >> [S-]C1=NC[O+]=C1Br  0.04 ± 0.02  -1.37 ± 0.03
S=C1N2COC12Br >> C=NC(=S)C(=O)Br  0.04 ± 0.02  -2.31 ± 0.02
S=C1N2COC12Br >> C=O.S=C1N=C1Br  1.26 ± 0.02  -0.02 ± 0.02
OCC1C=NCO1 >> C1=COCN1.C=O  2.17 ± 0.02  1.34 ± 0.02
OCC1C=NCO1 >> C=NCC(=O)CO  2.64 ± 0.02  0.14 ± 0.02
OCC1C=NCO1 >> C=NC(C=O)CO  2.89 ± 0.02  0.39 ± 0.02
OCC1C=NCO1 >> C1N[C@@H]2OC[C@@H]2O1  2.96 ± 0.02  0.55 ± 0.02
OCC1C=NCO1 >> OCC1[CH-][NH+]=CO1  3.34 ± 0.02  1.85 ± 0.02
OCC1C=NCO1 >> O=CN/C=C\CO  3.52 ± 0.02  -0.51 ± 0.02
OCC1C=NCO1 >> OC1C=NCOC1  3.72 ± 0.02  0.09 ± 0.02
OCC1C=NCO1 >> C1=NCOC1.C=O  4.14 ± 0.02  0.99 ± 0.02
C=C1[C@@H](C)N[C@@]1(C)NN >> C=C(NN)C(=C)C(C)N  2.24 ± 0.03  -0.38 ± 0.03
C=C1[C@@H](C)N[C@@]1(C)NN >> C=C1C(C)=NC1C.NN  2.56 ± 0.03  0.70 ± 0.03
C=C1[C@@H](C)N[C@@]1(C)NN >> C[C@H]1N2[C@@]1(C)[C@]2(C)NN  3.66 ± 0.03  0.76 ± 0.03